Loss of water, calculated (gas phase, electronic energies; products apart; closed-shell steps only)

(reaction energy, barrier; kcal/mol)
CC(O)/C(Br)=C(S)\N=C\N | C/C=C(\Br)C(=S)/N=C/N.O | 3.5 ± 0.7 | 55.2 ± 0.7
OC1NC(=S)NN1S | O.S=c1ncn(S)[nH]1 | 12.3 ± 0.6 | 55.6 ± 0.6
CC1=C(CO)C(C)O1 | C=C1OC(C)C1=C.O | 9.3 ± 0.3 | 62.7 ± 0.3
N#CC/C(=C/CO)CCO[SiH3] | C=C/C(=C\CO[SiH3])CC#N.O | 9.7 ± 0.8 | 67.9 ± 0.8
CCO[C@H](O)[C@H](CC)CN | CCO/C=C(\CC)CN.O | 19.6 ± 0.7 | 70.2 ± 0.7
C[C@H](CCN)C[C@H](C)O | C/C=C/C(C)CCN.O | 11.8 ± 0.6 | 70.9 ± 0.6
CC[C@H](O)[C@@H](S)OCCF | CC/C=C(/S)OCCF.O | 14.8 ± 0.7 | 74.8 ± 0.7
CC[C@H](O)[C@@H](S)OCCF | C/C=C/C(S)OCCF.O | 16.2 ± 0.7 | 75.2 ± 0.7
C/C=C(/O)OCCCC | CC#COCCCC.O | 38.4 ± 0.4 | 88.8 ± 0.4
CCC(C)(C)OCO | CC1(C)CCCO1.O | -1.6 ± 0.3 | 92.3 ± 0.3